Isomers, calculated energies in eV (gas phase, electronic energies; best shapes found; machine-learned potential, ±0.03 eV)

| isomer | energy |
|---|---|
| CC1=C(C)C(C)CC1=N | 0.00 |
| C=C1C(C)=C(N)CC1C | 0.19 |
| CC1=C(C)C(C)C=C1N | 0.25 |
| C/C(C#N)=C(\C)C(C)C | 0.26 |
| C/C=C(\C)C(C)CC#N | 0.42 |
| C=C/C(C)=C(/C)C(C)=N | 1.04 |
| CC(=C=N)C(C)=C(C)C | 1.47 |